Calculated reactions (electronic energies, gas phase; products apart; closed-shell steps only; ±0.03 eV)

C[CH2:1][CH2:2][CH:3](C)/C=[C:4](/C)Cl → C/[CH:3]=C/[CH:4](C)Cl.C[CH:1]=[CH2:2] (loss of propene): broken C1-H5, C2-C3; formed C4-H5; barrier 2.66 eV, energy change +1.08 eV

CCCC(C)/C=[C:1](/[CH3:2])[Cl:3] → CCCC(C)C=[C:1]=[CH2:2].[ClH:3] (loss of hydrogen chloride): broken C1-Cl3, C2-H4; formed Cl3-H4; barrier 2.88 eV, energy change +1.45 eV